[1,3] hydrogen shift, calculated (gas phase, electronic energies; closed-shell steps only; ±2 kJ/mol)

(barrier, reaction energy; kJ/mol)
CC(=O)C[SiH2]Cl → C=C(O)C[SiH2]Cl: 287, 52
NN1C(S)=CC1O/C=C/F → NN1C(=S)CC1O/C=C/F: 217, -110
OC1=C(F)CCCN1 → [O-]C1=C(F)CCC[NH2+]1: 178, 98
CO[C@]1(C)OCC[C@H]1/C=C/S → CO[C@]1(C)OCC[C@H]1CC=S: 249, -1
CC(=O)C[SiH2]Cl → C/C(O)=C\[SiH2]Cl: 267, 36